Partners for NCCc1ccccc1: lowest calculated barriers found (electronic energies, gas phase; reactants and products apart; closed-shell steps only; ±3 kJ/mol)

barrier and reaction energy in kJ/mol
borane → BC1C=C(CCN)C=CC1   53   12
methylborane → CB[C@H]1C=CC=C[C@@H]1CCN   72   19
phosphaethene → NCCC1=C[C@H]2C=C[C@@H]1PC2   85   -33
hydrogen bromide → NCCC1(Br)C=CC=CC1   167   57
hydrogen cyanide → NCC[C@@]12C=C[C@@H](C=C1)C=N2   185   99
nitric acid → O=NO.[O-][NH2+]CCc1ccccc1   205   104